Computed reactions, easiest found (electronic energies, gas phase; products apart; machine-learned potential, ±0.7 kcal/mol)

From COC/N=C(\CC=O)OC

| product | barrier (kcal/mol) | reaction energy (kcal/mol) |
|---|---|---|
| C=N/C(=C/C=O)OC.CO | 44.9 | +24.0 |
| C=NC(CC=O)OC.C=O | 55.1 | +23.7 |
| COC/N=C(\C=C/O)OC | 68.6 | +0.2 |